Computed reactions and their energies (gas phase, electronic energies; products apart; ±0.7 kcal/mol)

reaction, reaction energy (kcal/mol)
C=C(C)C1=C(O)OCSC1>>CC(C)=C1CSCOC1=O,-16.6
C=C(C)C1=C(O)OCSC1>>C=C(C)C(=C=O)CSCO,+8.2
C=C(C)C1=C(O)OCSC1>>CC1=C2CSCOC2(O)C1,+6.9
C=C(C)C1=C(O)OCSC1>>C.C=C=C1CSCOC1=O,+18.4